Loss of fluoromethane: 4 computed examples (gas phase, electronic energies; closed-shell steps only; machine-learned potential, ±0.02 eV)

barrier in eV
CSC(C)C(=N)CF | CF.CSC(C)C#N | 3.91
CC(S)(C#N)CF | C=C(S)C#N.CF | 4.18
CSC(N)(F)SC | CF.CSC(N)=S | 3.43
O=C(CF)CC(=O)C1CO1 | CF.O=C=CC(=O)C1CO1 | 3.97